Calculated relative energies of isomers, kJ/mol (gas phase, no zero-point energy; best shapes found; machine-learned potential)

isomer,energy
C=C(SN)C(N)=O,0
C=C(SN)C(=N)O,51 ± 2
NSC1=C(N)OC1,149 ± 2

---

isomer,energy
C=C1/C(=C\Br)S[C@H]2C[C@@H]12,0
C/C(C#CBr)=C\CC=S,123 ± 3
C=C(C#CBr)[C@@H]1C[C@@H]1S,158 ± 3

---

isomer,energy
COC(=N)C(S)OC,0
COC(N)(C=S)CO,10 ± 2
CO[C@@]1(N)CO[C@@H]1S,46 ± 2

---

isomer,energy
OBC1CO1,0
BOCC=O,6 ± 2
OCC1BO1,66 ± 2
[O+]#C[BH2-]CO,69 ± 1
O=C1[BH2-][OH+]C1,138 ± 1

---

isomer,energy
O=C(F)CC(O)O,0
O=CCC(O)(O)F,20 ± 2
O[C@@H]1C[C@](O)(F)O1,78 ± 2

---

isomer,energy
CB1CC(N)=C1N=C=O,0
CB1CC2=C1N=C(O)N2,55 ± 3
CB=C(N=C=O)C(C)=N,126 ± 3
CB1CC(=N)/C1=N\C=O,156 ± 3
CB1CC(=N)C12N=C2O,238 ± 3

---

isomer,energy
NC1=PCCC1,0
N=C1CCCP1,17 ± 2
NC1=CCCP1,25 ± 2
C=C/C(N)=P\C,80 ± 2
N=C=CCCP,140 ± 2
[NH-]C1=CCC[PH2+]1,228 ± 2
[NH3+]C1=CCC[P-]1,231 ± 2

---

isomer,energy
CC[C@@H]1CCO[C@@H](CC)S[SiH2]1,0
CC[C@@H]1OCC[C@@]([SiH3])(CC)S1,99 ± 3
C/C=C/SC([SiH3])(CC)CCO,156 ± 3
C/C=C/OCCC([SiH3])(S)CC,175 ± 3
CC/C([SiH3])=C/COC(S)CC,176 ± 3

---

isomer,energy
C/N=C(\S)OC,0
C/N=C(/S)OC,23 ± 2
C=NC(S)OC,64 ± 2
COC1SN1C,114 ± 2
CN=S=COC,193 ± 2

---

isomer,energy
FCC1=CC1[SiH2]F,0
FCC1=C([SiH3])C1F,162 ± 2
FCC1(F)C=C1[SiH3],162 ± 2
FCC(=C=[SiH2])CF,191 ± 2